Lowest calculated barriers found (electronic energies, gas phase; relative to separate molecules; closed-shell steps only; machine-learned potential, ±0.8 kcal/mol)

reaction, barrier, reaction energy (kcal/mol)
N=NC(O)NN.NC=C=CSN >> N=N[C@H](O)NN[C@H](/C=C/N)SN  53.6  -31.6